Isomers, calculated energies in kcal/mol (gas phase, no zero-point energy; best shapes found; ±0.5 kcal/mol)

CC/C=C/C(O)=C(/C=O)CC  0.0
CC/C=C/C(=O)/C(=C\O)CC  0.5
CCC(=C/O)/C(O)=C/C1CC1  23.3
CC/C=C/C1=C(CC)C(O)O1  28.8

---

CC(=O)N1C(=S)[C@H]2C[C@H]21  0.0
CC(=O)/N=C\CC=C=S  1.1
CC(=O)[N+]1=CCC=C1[S-]  1.4
C/C(O)=N/C(=S)C1C=C1  21.6